Easiest reactions found, calculated (gas phase, no zero-point energy; reactants and products apart; closed-shell steps only; machine-learned potential)

C=NCC1(C)OC1=C
1. C=NCC1(C)CC1=O; barrier 28.8 ± 2.1 kcal/mol; ΔE = -4.9 ± 0.6 kcal/mol
2. CC12CN1CCC2=O; barrier 38.7 ± 0.6 kcal/mol; ΔE = -35.8 ± 0.6 kcal/mol
3. C=N/C=C(\C)C(=C)O; barrier 46.4 ± 0.6 kcal/mol; ΔE = -25.4 ± 0.6 kcal/mol
4. C=N/C=C(/C)C(=C)O; barrier 47.0 ± 0.6 kcal/mol; ΔE = -28.8 ± 0.6 kcal/mol
5. C=NCCC1=C(C)O1; barrier 58.2 ± 0.6 kcal/mol; ΔE = 38.7 ± 0.6 kcal/mol
6. C=CO/C(C)=C/N=C; barrier 79.1 ± 0.6 kcal/mol; ΔE = -12.4 ± 0.6 kcal/mol

C=C(O)C(=N)C#COC
1. C=C=O.COC=C=C=N; barrier 60.5 ± 0.6 kcal/mol; ΔE = 17.4 ± 0.7 kcal/mol
2. C#CO.COC=C=C=N; barrier 74.3 ± 0.6 kcal/mol; ΔE = 51.0 ± 0.6 kcal/mol
3. C=C1O/C(=C/OC)C1=N; barrier 82.6 ± 0.7 kcal/mol; ΔE = -0.1 ± 0.6 kcal/mol

OC1CNCNC1
1. C=NCC(O)CN; barrier 62.8 ± 0.5 kcal/mol; ΔE = 12.1 ± 0.5 kcal/mol
2. C1=CNCNC1.O; barrier 75.1 ± 0.5 kcal/mol; ΔE = 11.4 ± 0.5 kcal/mol
3. CNCNCC=O; barrier 89.7 ± 0.5 kcal/mol; ΔE = 13.4 ± 0.5 kcal/mol
4. OC1C=NCNC1.[H][H]; barrier 112.4 ± 0.5 kcal/mol; ΔE = 32.3 ± 0.5 kcal/mol

C/C=C1\[C@@H]2NOC[C@]12Cl
1. C/C=C(\C=N)C(Cl)C=O; barrier 31.0 ± 0.7 kcal/mol; ΔE = -59.3 ± 0.6 kcal/mol
2. C=CC1=C(Cl)CONC1; barrier 51.8 ± 2.1 kcal/mol; ΔE = -24.7 ± 0.6 kcal/mol
3. C=CC1=CC1(Cl)CON; barrier 72.0 ± 0.7 kcal/mol; ΔE = 18.4 ± 0.6 kcal/mol
4. C=CC1=C2CONC12.Cl; barrier 82.4 ± 0.6 kcal/mol; ΔE = 42.0 ± 0.6 kcal/mol

C=C(F)NN.CSCCN=S
1. CSCCNSC/C(F)=N/N; barrier -2.3 ± 0.8 kcal/mol; ΔE = -47.4 ± 0.8 kcal/mol
2. CSCCN(S)C/C(F)=N/N; barrier 9.1 ± 0.8 kcal/mol; ΔE = -39.1 ± 0.8 kcal/mol
3. CSC/C=N/SC(C)(F)NN; barrier 17.7 ± 0.8 kcal/mol; ΔE = -45.3 ± 0.8 kcal/mol

CC(F)N(C)CCN
1. C=CN(C)CCN.F; barrier 38.8 ± 0.6 kcal/mol; ΔE = 16.6 ± 0.6 kcal/mol
2. C=CN(C)C(C)F.N; barrier 67.1 ± 0.6 kcal/mol; ΔE = 10.1 ± 0.6 kcal/mol
3. C=CN.CNC(C)F; barrier 75.0 ± 0.6 kcal/mol; ΔE = 13.2 ± 0.6 kcal/mol
4. C=N.CC(F)N(C)C; barrier 79.1 ± 2.1 kcal/mol; ΔE = 22.6 ± 0.6 kcal/mol

CC1(O)C=CNN1
1. Cc1cc[nH]n1.O; barrier 34.7 ± 0.5 kcal/mol; ΔE = -21.8 ± 0.5 kcal/mol
2. C/C(O)=C/[CH-][NH+]=N; barrier 41.5 ± 0.5 kcal/mol; ΔE = 13.6 ± 0.5 kcal/mol
3. CC1(O)CC=[NH+][N-]1; barrier 51.9 ± 0.5 kcal/mol; ΔE = 10.8 ± 0.5 kcal/mol
4. Cc1ccn[nH]1.O; barrier 57.5 ± 0.5 kcal/mol; ΔE = -21.5 ± 0.5 kcal/mol
5. CC1(O)C[C]NN1; barrier 63.0 ± 0.5 kcal/mol; ΔE = 26.7 ± 0.5 kcal/mol

OC(=S)[C@@H]1CC[C@@H](F)CO1
1. O=C(S)[C@@H]1CC[C@@H](F)CO1; barrier 32.9 ± 0.7 kcal/mol; ΔE = -2.9 ± 0.7 kcal/mol
2. O=CC(F)CC/C=C(/O)S; barrier 61.1 ± 0.7 kcal/mol; ΔE = 19.6 ± 0.7 kcal/mol
3. F.OC(=S)C1CC=CCO1; barrier 64.2 ± 0.7 kcal/mol; ΔE = 13.9 ± 0.7 kcal/mol
4. F.OC(=S)C1CCC=CO1; barrier 66.7 ± 0.7 kcal/mol; ΔE = 10.6 ± 0.7 kcal/mol
5. O[C@H]1CC[C@@H](F)COC1=S; barrier 68.0 ± 0.7 kcal/mol; ΔE = 6.8 ± 0.7 kcal/mol
6. OCC(F)C/C=C/C(O)=S; barrier 81.6 ± 0.7 kcal/mol; ΔE = 8.5 ± 0.7 kcal/mol
7. FC1CCC(=C=S)OC1.O; barrier 83.6 ± 0.7 kcal/mol; ΔE = 38.9 ± 0.7 kcal/mol
8. C=C(F)CCC(O)C(O)=S; barrier 90.8 ± 0.7 kcal/mol; ΔE = 8.8 ± 0.7 kcal/mol